Calculated reactions, lowest barriers found (gas phase, electronic energies; relative to separate molecules; products apart, ions in contact; closed-shell steps only; machine-learned potential)

Start: COC(C)(C)NC(C)Cl
* C/C=[NH+]/C(C)(C)OC.[Cl-], barrier 84 ± 3 kJ/mol, reaction energy +27 ± 3 kJ/mol
* C/C=[NH+]\C(C)(C)OC.[Cl-], barrier 113 ± 3 kJ/mol, reaction energy +45 ± 3 kJ/mol
* CC(C)=NC(C)Cl.CO, barrier 230 ± 3 kJ/mol, reaction energy +71 ± 3 kJ/mol
* C=C(C)NC(C)Cl.CO, barrier 251 ± 3 kJ/mol, reaction energy +75 ± 3 kJ/mol
* C=C(C)OC.CC(N)Cl, barrier 327 ± 3 kJ/mol, reaction energy +74 ± 3 kJ/mol
* C.CO/C(C)=N\C(C)Cl, barrier 384 ± 9 kJ/mol, reaction energy +54 ± 3 kJ/mol
* C.CO/C(C)=N/C(C)Cl, barrier 421 ± 3 kJ/mol, reaction energy +33 ± 3 kJ/mol

Start: N[C@H]1C[C@@]12OC[C@@H]2Cl
* C[C@]1(C=N)OC[C@@H]1Cl, barrier 211 ± 3 kJ/mol, reaction energy -76 ± 2 kJ/mol
* Cl.N[C@H]1C[C@]12C=CO2, barrier 266 ± 2 kJ/mol, reaction energy +99 ± 2 kJ/mol
* C=CCl.NC1CC1=O, barrier 290 ± 3 kJ/mol, reaction energy +75 ± 2 kJ/mol
* NCCC1=C(Cl)CO1, barrier 290 ± 9 kJ/mol, reaction energy -23 ± 2 kJ/mol
* C=O.NC1C/C1=C\Cl, barrier 299 ± 3 kJ/mol, reaction energy +84 ± 2 kJ/mol
* N[C@H]1C=C1[C@@H](Cl)CO, barrier 322 ± 2 kJ/mol, reaction energy +23 ± 2 kJ/mol

Start: CCOC[C@](N)(F)[C@H]([SiH3])S
* CCOCC(=N)C([SiH3])S.F, barrier 179 ± 3 kJ/mol, reaction energy +67 ± 3 kJ/mol
* CCOCC(N)(F)C[SiH2]S, barrier 314 ± 3 kJ/mol, reaction energy -112 ± 3 kJ/mol
* C=C.N[C@](F)(CO)[C@H]([SiH3])S, barrier 326 ± 3 kJ/mol, reaction energy +92 ± 3 kJ/mol
* CCOCC(N)(F)C=[SiH2].S, barrier 344 ± 3 kJ/mol, reaction energy +166 ± 3 kJ/mol
* CCOCC(N)F.[SiH3]C=S, barrier 356 ± 3 kJ/mol, reaction energy +125 ± 3 kJ/mol

Start: N[C@@H]1CC[C@@H](CC(=O)O)CC1
* N[C@H]1CC[C@H]2C[C@@H]1C(O)(O)C2, barrier 386 ± 3 kJ/mol, reaction energy +68 ± 3 kJ/mol
* CCC(CCC=N)CC(=O)O, barrier 434 ± 3 kJ/mol, reaction energy +83 ± 3 kJ/mol
* N[C@@H]1CC[C@@H](CO)CC1.[C-]#[O+], barrier 457 ± 3 kJ/mol, reaction energy +115 ± 3 kJ/mol

Start: O[C@@H]1CC[C@@H](C2CC2)CC1
* C1=CCC(C2CC2)CC1.O, barrier 321 ± 2 kJ/mol, reaction energy +57 ± 2 kJ/mol
* C=C(C)[C@@H]1CC[C@@H](O)CC1, barrier 322 ± 9 kJ/mol, reaction energy -31 ± 2 kJ/mol
* CCC(CCC=O)C1CC1, barrier 386 ± 2 kJ/mol, reaction energy +52 ± 2 kJ/mol

Start: C=C(CCBr)OC
* Br.C=CC(=C)OC, barrier 241 ± 2 kJ/mol, reaction energy +80 ± 2 kJ/mol
* C=C(OC)C(C)Br, barrier 308 ± 2 kJ/mol, reaction energy -2 ± 2 kJ/mol
* CCC(=O)CCBr, barrier 320 ± 2 kJ/mol, reaction energy -88 ± 2 kJ/mol
* C=C=CCBr.CO, barrier 329 ± 2 kJ/mol, reaction energy +147 ± 2 kJ/mol
* C#CCCBr.CO, barrier 349 ± 2 kJ/mol, reaction energy +149 ± 2 kJ/mol

Start: CC(=S)P(F)F.CC1=C(Cl)NN1
* CC1=C(Cl)NN1P(F)F.CC=S, barrier 261 ± 4 kJ/mol, reaction energy -43 ± 4 kJ/mol

Start: NC1=C2C(S)N2N1
* N=C(N)C1=NC1S, barrier 44 ± 2 kJ/mol, reaction energy -277 ± 2 kJ/mol
* N=NC(S)C#CN, barrier 128 ± 2 kJ/mol, reaction energy -136 ± 2 kJ/mol
* NC1=C=CN=N1.S, barrier 147 ± 2 kJ/mol, reaction energy +10 ± 9 kJ/mol
* N=C1NN2[C@@H](S)[C@@H]12, barrier 180 ± 2 kJ/mol, reaction energy -159 ± 2 kJ/mol

Start: CC1(Cl)CO/C1=N\C=O
* C=C(C)Cl.O=C=NC=O, barrier 224 ± 3 kJ/mol, reaction energy -30 ± 3 kJ/mol

Start: C=C(F)C12[CH-][S+]1O2.CC(=N)C(P)S
* CC1(C(P)S)NC[C-](F)C23O[S+]2C13, barrier 120 ± 4 kJ/mol, reaction energy -68 ± 4 kJ/mol
* C/C(NCC(F)C12[CH-][S+]1O2)=C(/P)S, barrier 177 ± 4 kJ/mol, reaction energy -60 ± 4 kJ/mol
* C=C(F)[C@@H]1OS[C@H]1NC(=C)[C@H](P)S, barrier 196 ± 4 kJ/mol, reaction energy -63 ± 4 kJ/mol
* C=C(NC[C@H](F)C12[CH-][S+]1O2)[C@@H](P)S, barrier 199 ± 4 kJ/mol, reaction energy -48 ± 4 kJ/mol

Start: C[C@H]1C=CC[C@H]1O
* CC1C=CC=C1.O, barrier 281 ± 1 kJ/mol, reaction energy +38 ± 1 kJ/mol
* C/C=C/CCC=O, barrier 290 ± 1 kJ/mol, reaction energy +27 ± 1 kJ/mol
* C=CCC(C)C=O, barrier 292 ± 1 kJ/mol, reaction energy +33 ± 1 kJ/mol
* C.OC1C=CC=C1, barrier 330 ± 1 kJ/mol, reaction energy +88 ± 1 kJ/mol
* C/C=C\C(C)C=O, barrier 356 ± 1 kJ/mol, reaction energy +28 ± 1 kJ/mol
* CC/C=C\CC=O, barrier 358 ± 1 kJ/mol, reaction energy +36 ± 1 kJ/mol
* C[C@@H]1[C@H]2CC[C@@H]1O2, barrier 363 ± 2 kJ/mol, reaction energy +77 ± 1 kJ/mol
* C[C@H]1C[C@@H]2C[C@H]1O2, barrier 366 ± 2 kJ/mol, reaction energy +76 ± 1 kJ/mol

Start: NC1=NC1Cl.OCC1=CSC1
* N[C@]1([C@]2(CO)CS[C@@H]2Cl)C=N1, barrier 153 ± 3 kJ/mol, reaction energy -85 ± 3 kJ/mol
* OCC1(NC2=NC2Cl)CSC1, barrier 249 ± 3 kJ/mol, reaction energy -98 ± 3 kJ/mol